Loss of methane, calculated barrier and reaction energy (gas phase, electronic energies; products apart; closed-shell steps only; machine-learned potential, ±0.7 kcal/mol)

barrier, reaction energy in kcal/mol
- CS/C=N\Cc1ccc(Cl)cc1 → C.S=C/N=C/c1ccc(Cl)cc1: 66.0, 13.1
- CS/C=N\CC(F)F → C.FC(F)/C=N\C=S: 78.7, 23.2
- CC(=O)/C(Br)=C(\C)N → C.C=C(N)C(Br)=C=O: 85.5, 37.9
- C=CCC/N=C/NC(C)=O → C.C=CCC/N=C/N=C=O: 89.1, 17.4
- CC(=O)CC/N=C/c1ccco1 → C.O=C=CC/N=C/c1ccco1: 92.1, 27.9
- COCC(F)C(C)=O → C.O=C1COCC1F: 94.7, 7.8